[R]C1CC1=O ([1,3] hydrogen shift): computed barriers against R (gas phase, no zero-point energy; closed-shell steps only; lowest routes found)

R = cyclobutyl: O=C1CC1C1CCC1 → OC1=CC1C1CCC1

barrier, kJ/mol
COc1ccc(C2CC2=O)cc1 → COc1ccc(C2C=C2O)cc1: 315 ± 9
O=C1CC1c1ccncc1 → OC1=CC1c1ccncc1: 331 ± 9
O=C1CC1C1CC1 → OC1=CC1C1CC1: 338 ± 2
O=C1CC1C1CCC1 → OC1=CC1C1CCC1: 339 ± 8
O=C1CC1 → OC1=CC1: 350 ± 1
CC(C)(C)C1CC1=O → CC(C)(C)C1C=C1O: 352 ± 1